Easiest reactions found, calculated (electronic energies, gas phase; reactants and products apart)

Reactions of Br.CS(=O)C1=CC(=O)C=CC1=O
- CS(=O)C1=CC(O)(Br)C=CC1=O: activation energy 17.2 ± 0.8 kcal/mol; ΔE = -7.3 ± 0.9 kcal/mol  (addition)
- CS(=O)C1=CC(=O)CC(Br)C1=O: activation energy 40.9 ± 0.9 kcal/mol; ΔE = -14.3 ± 0.9 kcal/mol  (addition)

---

Reactions of N#CC1(F)CS1.O=C1CC=C1S
- N=C([C@H]1CC(=O)C1=S)[C@@]1(F)CS1: activation energy 24.9 ± 0.8 kcal/mol; ΔE = -15.6 ± 0.8 kcal/mol  (addition)
- O=C1C[C@H](/N=C/[C@@]2(F)CS2)C1=S: activation energy 33.7 ± 0.8 kcal/mol; ΔE = -6.8 ± 0.8 kcal/mol  (addition)
- N=C([C@]1(S)C=CC1=O)[C@@]1(F)CS1: activation energy 39.8 ± 0.8 kcal/mol; ΔE = -11.2 ± 0.8 kcal/mol  (addition)
- N=C(OC1=CC=C1S)C1(F)CS1: activation energy 62.5 ± 0.8 kcal/mol; ΔE = 38.4 ± 0.8 kcal/mol  (addition)
- F[C@]1(C2=NOC3=C(S)[C@H]2C3)CS1: activation energy 68.0 ± 0.9 kcal/mol; ΔE = 66.9 ± 0.9 kcal/mol  ([4+2] cycloaddition)

---

Reactions of O/C=N/OC1CO1
- O=CNOC1CO1: activation energy 41.3 ± 0.5 kcal/mol; ΔE = -3.5 ± 0.5 kcal/mol  ([1,3] hydrogen shift)
- O=CCC(O)N=O: activation energy 63.4 ± 2.1 kcal/mol; ΔE = -10.1 ± 0.5 kcal/mol

---

Reactions of C#[N+][O-].O=C1C=CC(=O)C(OC(F)(F)F)=C1
- O=C1C(OC(F)(F)F)=CC(=O)[C@H]2C=NO[C@@H]12: activation energy 12.0 ± 1.1 kcal/mol; ΔE = -35.6 ± 1.1 kcal/mol  ([3+2] cycloaddition)
- O=C1C(OC(F)(F)F)=CC(=O)[C@H]2ON=C[C@@H]12: activation energy 12.2 ± 1.1 kcal/mol; ΔE = -33.4 ± 1.1 kcal/mol  ([3+2] cycloaddition)
- O=C1C=CC2(OC=NO2)C(OC(F)(F)F)=C1: activation energy 12.6 ± 1.1 kcal/mol; ΔE = -30.2 ± 1.1 kcal/mol  ([3+2] cycloaddition)

---

Reactions of NCN(C=O)CO[SiH3]
- C=N.O/C=N/CO[SiH3]: activation energy 41.7 ± 0.6 kcal/mol; ΔE = 33.1 ± 0.6 kcal/mol
- C=NCO[SiH3].NC=O: activation energy 62.0 ± 0.6 kcal/mol; ΔE = 19.7 ± 0.6 kcal/mol
- OC1NCN1CO[SiH3]: activation energy 69.3 ± 0.6 kcal/mol; ΔE = 26.3 ± 0.6 kcal/mol

---

Reactions of C/C(C#N)=C\O.CO/C=C(\C)O
- C=C(O)C(OC)C(=N)/C(C)=C/O: activation energy 39.9 ± 0.8 kcal/mol; ΔE = -7.9 ± 0.8 kcal/mol  (addition)
- CO/C(=C(\C)O)[C@H](O)[C@@H](C)C#N: activation energy 53.4 ± 2.2 kcal/mol; ΔE = -22.2 ± 0.8 kcal/mol  (addition)
- CO/C=C(\C)OC(O)C(C)=C=N: activation energy 55.9 ± 0.9 kcal/mol; ΔE = 9.7 ± 0.8 kcal/mol  (addition)

---

Reactions of CCC=C=C(O)OC=S
- CCC=C=C=O.O=CS: activation energy 23.6 ± 0.6 kcal/mol; ΔE = 3.0 ± 0.6 kcal/mol
- CC/C=C(\C=S)C(=O)O: activation energy 26.2 ± 0.8 kcal/mol; ΔE = -46.0 ± 0.6 kcal/mol  ([1,3] shift of a group)
- CC/C=C\C(=O)OC=S: activation energy 42.9 ± 0.6 kcal/mol; ΔE = -37.6 ± 0.7 kcal/mol  ([1,3] hydrogen shift)
- CCC=C=C=O.OC=S: activation energy 51.9 ± 0.7 kcal/mol; ΔE = 3.9 ± 0.6 kcal/mol
- C#CC(O)OC=S.C=C: activation energy 62.2 ± 0.6 kcal/mol; ΔE = 25.7 ± 0.6 kcal/mol  (loss of ethylene)

---

Reactions of BC(O)N=C=C(O)F
- BC(O)/N=C\C(=O)F: activation energy 47.1 ± 0.6 kcal/mol; ΔE = -37.8 ± 0.6 kcal/mol  ([1,3] hydrogen shift)
- BC(O)N=C=C=O.F: activation energy 53.6 ± 0.6 kcal/mol; ΔE = 11.0 ± 0.6 kcal/mol  (loss of hydrogen fluoride)

---

Reactions of O=C1C=CC(=O)C(CO)=C1.Oc1ccccc1
- O=C1C(CO)=CC(=O)[C@H]2[C@@H]1[C@H]1C=C[C@@H]2C(O)=C1: activation energy 29.5 ± 0.7 kcal/mol; ΔE = 4.3 ± 0.7 kcal/mol  ([4+2] cycloaddition)

---

Reactions of C=P(C)(C)C.O=CC1=CC(=O)C=CC1=O
- CP1(C)(C)CC(C2=CC(=O)C=CC2=O)O1: activation energy -8.0 ± 1.1 kcal/mol; ΔE = -35.6 ± 1.1 kcal/mol  ([2+2] cycloaddition)

---

Reactions of C=NC1(C)CN(C)SS1
- CC1=NCS(=S)N(C)C1: activation energy 21.6 ± 0.6 kcal/mol; ΔE = -0.6 ± 0.7 kcal/mol  ([2,3] sigmatropic shift)

---

Reactions of BrCPC1=NSNC1
- C=[NH+][S-].N#CPCBr: activation energy 36.0 ± 0.6 kcal/mol; ΔE = 24.1 ± 0.6 kcal/mol  (retro-[3+2] cycloaddition)
- BrC/P=C1\CNSN1: activation energy 47.2 ± 0.6 kcal/mol; ΔE = 9.8 ± 0.6 kcal/mol  ([1,3] hydrogen shift)
- C=[PH](Br)C1=NSNC1: activation energy 47.6 ± 0.6 kcal/mol; ΔE = 12.7 ± 0.6 kcal/mol  ([1,2] shift of a group)
- CP(Br)C1=NSNC1: activation energy 54.2 ± 0.6 kcal/mol; ΔE = -23.8 ± 0.6 kcal/mol
- BrCPC1=CN[SH+][N-]1: activation energy 56.9 ± 0.6 kcal/mol; ΔE = 37.6 ± 0.6 kcal/mol  (hydrogen shift)
- BrCPC1CN=S=N1: activation energy 62.5 ± 0.6 kcal/mol; ΔE = 14.7 ± 0.6 kcal/mol  ([1,4] hydrogen shift)
- BrCPC1=N[SH]=NC1: activation energy 72.0 ± 0.6 kcal/mol; ΔE = 33.9 ± 0.6 kcal/mol  ([1,2] hydrogen shift)
- N=CC(N=S)PCBr: activation energy 75.3 ± 2.1 kcal/mol; ΔE = 27.3 ± 2.1 kcal/mol